Computed reactions, easiest found (electronic energies, gas phase; products apart; closed-shell steps only)

B/C=C\C#CC(C)O
- CC(O)C1=C=CCB1: barrier 37.0 ± 0.6 kcal/mol, ΔE = 20.6 ± 2.1 kcal/mol

* * *

CC1=COC(=O)CC1C
- C/C=C(\C)C=O.C=C=O: barrier 68.9 ± 0.4 kcal/mol, ΔE = 40.7 ± 0.4 kcal/mol
- C[C@H](C=O)[C@H](C)C=C=O: barrier 70.6 ± 0.4 kcal/mol, ΔE = 25.6 ± 0.4 kcal/mol
- C[C@@H](C=C=O)[C@H](C)C=O: barrier 70.6 ± 0.4 kcal/mol, ΔE = 24.9 ± 0.4 kcal/mol
- CC1=COC(O)=CC1C: barrier 72.6 ± 0.4 kcal/mol, ΔE = 20.0 ± 0.4 kcal/mol
- C/C(C=O)=C(\C)CC=O: barrier 74.5 ± 0.4 kcal/mol, ΔE = 22.1 ± 0.4 kcal/mol
- CC1=CO[C@]2(O)C[C@]12C: barrier 89.0 ± 2.0 kcal/mol, ΔE = 32.9 ± 0.4 kcal/mol
- C=C1[C@H](C)C[C@]2(O)O[C@H]12: barrier 93.4 ± 0.4 kcal/mol, ΔE = 30.8 ± 0.4 kcal/mol